[1,5] shift of a group, calculated (electronic energies, gas phase; closed-shell steps only; from a machine-learned potential)

barrier, reaction energy in kcal/mol
c1cc2oc1CPC2 | C=C1C=CC2(CP2)O1 | 9.8 ± 0.6 | -40.9 ± 0.6
NC1=CC(Br)N=N1 | NC1=NN=CC1Br | 30.7 ± 0.5 | -7.6 ± 0.5
O=NC(Br)=C=C(Br)CS | SCC#C/C(Br)=N\OBr | 37.7 ± 2.1 | 21.4 ± 0.6
C=C1COC(F)=C1O | O=C(F)C(O)=C1CC1 | 41.9 ± 0.6 | -4.6 ± 0.6
CC1=C(C)P(N)OC=N1 | CC1=NC(N)OP=C1C | 46.6 ± 0.7 | 15.3 ± 0.6
CC1(O)C=C(CCl)C=N1 | Cn1cc(CCl)cc1O | 50.0 ± 0.6 | -8.2 ± 0.6
C/N=N/C=N/C(C)C=O | C/C=N\C=N/N(C)C=O | 63.5 ± 0.7 | -14.2 ± 0.6
C/C(Br)=C(/C)C1=CC1O | CC(=C1C=C1)C(C)(O)Br | 69.4 ± 0.6 | 8.1 ± 0.6
COC(=O)C(C)=C=C=CO | COC(O)C#CC(C)=C=O | 74.2 ± 0.5 | 18.4 ± 0.4
C=C/C(C)=C(\CC)CN | C=C(CC)/C(C)=C/CN | 107.3 ± 0.8 | -0.2 ± 0.6